Isomers by computed energy, eV (electronic energies, gas phase; best shapes found; machine-learned potential)

| isomer | energy |
|---|---|
| CN(C(=O)OP)c1cnsn1 | 0.00 |
| Cn1snc/c1=N\C(=O)OP | 0.81 ± 0.03 |
| CN(/C(O)=[PH+]\[O-])c1cnsn1 | 1.32 ± 0.03 |
| CN(c1cnsn1)C1(O)OP1 | 1.49 ± 0.03 |
| CN(C(=O)O[PH-])C1C=N[S+]=N1 | 2.56 ± 0.09 |